Isomers by computed energy, kcal/mol (gas phase, electronic energies; best shapes found; ±0.6 kcal/mol)

CNC(C)C1=C(N)CSC1=O < CNC(C)C(=C=O)/C(N)=C\S < CN[C@H](C)C(=C=O)[C@@H](N)C=S
0.0, 42.3, 51.1

CCOCCC(N)=O < CCOCCC(=N)O < CCOCC/C=N\O
0.0, 11.2, 51.8

C[C@@]12CON[C@@H]1C[C@]2(C)Cl < C/C(=C/C=C(\C)Cl)CON < C[C@]1(Cl)C=C[C@@]1(C)CON
0.0, 12.5, 22.8

C=C=C(/C=C\C)C(=O)F < C=CC1C(C)=C1C(=O)F < CC1=C=C(F)OCC=C1 < C=CC1C(=C)/C1=C(\O)F < C=CC1=C(C)C/1=C(/O)F
0.0, 18.2, 29.5, 39.1, 44.7

CC[C@](C)(C#N)[C@@H](C)N < CC[C@H](C)C1=N[C@H](N)C1 < CCC(C)=C=NC(C)N
0.0, 22.5, 27.2

S/C=N/CCCBr < SC(Br)N1CCC1 < [S-]C(Br)[NH+]1CCC1
0.0, 13.1, 28.9